Isomers, calculated energies in kJ/mol (gas phase, electronic energies; best shapes found; ±3 kJ/mol)

CC1(CN)CCC(=O)NC1  0
NCC1(CN)CCC(=O)C1  68
NC[C@@]12CC[C@@](O)(C1)NC2  74
NCC1(CN)C=C(O)CC1  109
CC(CN)(CN)CC=C=O  157